Lowest calculated barriers found (gas phase, electronic energies; reactants and products apart; from a machine-learned potential, ±0.5 kcal/mol)

# CCC1(O)C=C(O)OCO1

| product | barrier (kcal/mol) | reaction energy (kcal/mol) | kind |
|---|---|---|---|
| C=O.CC/C(O)=C\C(=O)O | 30.3 | +5.1 | retro-[4+2] cycloaddition |
| C=O.CC/C(O)=C/C(=O)O | 32.0 | -3.4 | retro-[4+2] cycloaddition |
| CCC(=O)/C=C(/O)OCO | 50.5 | +0.5 |  |
| CCC1(O)CC(=O)OCO1 | 51.2 | -17.5 | [1,3] hydrogen shift |
| CCC(O)(C=C=O)OCO | 51.3 | +13.4 |  |
| C=O.CCC(=O)CC(=O)O | 53.0 | -0.5 | loss of formaldehyde |


# C=CC=O.[N-]=[N+]=N

| product | barrier (kcal/mol) | reaction energy (kcal/mol) | kind |
|---|---|---|---|
| O=CC1CNN=N1 | 17.6 | -20.9 | [3+2] cycloaddition |
| C=CC(O)N=[N+]=[N-] | 22.8 | -9.2 | addition |
| CC(C=O)N=[N+]=[N-] | 26.6 | -16.5 | addition |
| [N-]=[N+]=NCCC=O | 27.8 | -16.4 | addition |
| N#N.O=CC1CN1 | 36.2 | -53.7 |  |
| C=CC1N=NNO1 | 39.8 | +21.0 | [3+2] cycloaddition |